Calculated reaction path (gas phase, electronic energies; ±1.5 kJ/mol)

c1cc[nH]c1 → C1=CCN=C1 ([1,5] hydrogen shift)

Reactant (Å):
C -1.02 0.28 0.64
C -0.88 -0.82 -0.24
C 0.39 -0.79 -0.75
N 1.03 0.29 -0.21
C 0.18 0.95 0.64
H -1.89 0.56 1.20
H -1.63 -1.56 -0.48
H 0.89 -1.44 -1.44
H 1.97 0.56 -0.40
H 0.50 1.84 1.16

Transition state (Å), 204 kJ/mol above it:
C -0.94 0.33 0.64
C -0.85 -0.64 -0.36
C 0.51 -0.73 -0.70
N 1.28 0.17 0.14
C 0.35 0.81 0.88
H -1.84 0.67 1.12
H -1.65 -1.20 -0.80
H 1.03 -1.50 -1.24
H 1.02 0.37 -1.10
H 0.65 1.61 1.53

Product (Å), at 62 kJ/mol:
C -0.94 0.32 0.67
C -0.85 -0.43 -0.44
C 0.60 -0.49 -0.81
N 1.32 0.30 0.19
C 0.42 0.74 1.00
H -1.84 0.58 1.22
H -1.65 -0.91 -0.97
H 0.99 -1.51 -0.80
H 0.80 -0.08 -1.80
H 0.69 1.36 1.85

Bond lengths, start to saddle to product (Å; atoms in order): N4–H9 1.00, 1.27, 2.09; C3–H9 2.11, 1.28, 1.09